Calculated reaction energies (electronic energies, gas phase; products apart; closed-shell steps only; machine-learned potential)

# CC(=O)Cc1c[n+](C)[c-]n1C

| product | reaction energy (kJ/mol) | kind |
|---|---|---|
| CC(=O)Cc1cnc(C)n1C | -145 ± 3 | [1,2] shift of a group |
| [CH2-][n+]1cc(CC(C)=O)n(C)c1 | 122 ± 4 | [1,3] hydrogen shift |
| C=C1CN(C)[C]N1C.C=C=O | 175 ± 3 | loss of ketene |
| CC1=C[C@H]2[C@@H](O1)N(C)[C]N2C | 51 ± 3 |  |
| C=C1C[C@H]2[C@@H](O1)N(C)[C]N2C | 73 ± 3 |  |
| CC(=O)CC1=[C-][NH+](C)[C]N1C | 298 ± 3 | [1,2] hydrogen shift |

# CC/C(=C\S)C(C)([SiH3])C#N

| product | reaction energy (kJ/mol) | kind |
|---|---|---|
| CC[C@]1(C=S)C(=N)[C@@]1(C)[SiH3] | 142 ± 3 |  |
| C.C=C(C=S)C(C)([SiH3])C#N | 87 ± 3 | loss of methane |

# C/C=C/OCC(=O)N=S

| product | reaction energy (kJ/mol) | kind |
|---|---|---|
| C[C@H]1OC2=NS[C@@H]1OC2 | 46 ± 9 |  |
| C=C(N=S)OC(C)C=O | 11 ± 9 | [3,3] sigmatropic shift |
| C/C=C/O/C=C(\[O-])[NH+]=S | 23 ± 9 | [1,3] hydrogen shift |
| CC1COC=C(N=S)O1 | -49 ± 9 |  |

# CC(C)C(=O)C(O)COO

| product | reaction energy (kJ/mol) | kind |
|---|---|---|
| CC(C)[C@]1(O)OOC[C@@H]1O | -23 ± 2 |  |
| CC(C)C(=O)/C=C/OO.O | 38 ± 2 | loss of water |
| CC(C)=C(O)C(O)COO | 40 ± 2 | [1,3] hydrogen shift |
| CC(C)/C(O)=C(\O)COO | 58 ± 2 | [1,3] hydrogen shift |
| CC(C)C=O.O=CCOO | 89 ± 2 |  |